Isomers by computed energy, kcal/mol (gas phase, electronic energies; best shapes found; ±0.8 kcal/mol)

CNC(=O)C#CCl < C/N=C(/O)C#CCl < [CH2-]/[NH+]=C(\O)C#CCl
0.0, 11.9, 51.1

CC(=O)CC(=O)N(C)CS(C)=O < CC(=O)/C=C(\O)N(C)CS(C)=O < [CH2-][S+](O)CN(C)C(=O)CC(C)=O < [CH2-][S+]1CN(C)C(O)(CC(C)=O)O1 < CO[S+](C)C/N=C(\[O-])CC(C)=O
0.0, 2.3, 27.9, 31.0, 39.4

C=C(C)CC(=O)N(C)CC < CC/C=C/C(=O)N(C)CC < CCN(C)C(=O)CC1CC1 < CCN(C)/C(O)=C/C1CC1 < CC[NH+](C)/C([O-])=C/C1CC1
0.0, 0.8, 9.5, 31.6, 46.3

C=C1COC(C)(N)B1C < C=C(N)B(C)C(=C)CO < [CH-]=C([NH3+])B(C)C(=C)CO
0.0, 7.2, 70.4

CN(C)C(=O)Cc1cccs1 < CN(C)/C(O)=C\c1cccs1 < CN(C)C(=O)C=C=C/C=C\S
0.0, 22.4, 48.0

C=CC[C@H]1C[C@@H](C)CC(=O)N1C < C=CCCN(C)C(=O)CC(=C)C < C=C(C)/C=C1/OCCCCN1C < C=CCCN(C)C1(O)CC(=C)C1
0.0, 21.7, 36.1, 55.9